[3,3] sigmatropic shift: 12 computed examples (gas phase, no zero-point energy; closed-shell steps only)

(reaction energy; kcal/mol)
- C=C(C)C(C)(C)OC(C)=O → CC(=O)OCC(C)=C(C)C: 1.8 ± 0.4
- C[C@H]1C[C@H]1C(=S)C(=O)OC#N → C[C@H]1C[C@H]1C(=C=O)SN=C=O: -5.0 ± 0.8
- C=NC(C)(CN=O)C(F)=S → C=NOC/N=C(/C)C(F)=S: -11.9 ± 0.7
- C=C=NC/C(=C\C)NC → C=C(NC)C(C)CC#N: -32.0 ± 0.6
- C=CC(CC)CC=O → C=COC/C=C/CC: 15.6 ± 0.3
- C=NC(C)(CN=O)C(F)=S → C=NOC/N=C(\C)C(F)=S: -11.9 ± 0.7
- CC/C=C(\O)SCN=O → C=NOC(CC)C(O)=S: -21.1 ± 0.6
- C=CC1(C)ON=C(C=N)O1 → CC1=CCC(C=N)(N=O)O1: 15.2 ± 0.7
- C=CC1(C)ON=C(C=N)O1 → CC1=CCN(C(=O)C=N)O1: -4.1 ± 0.7
- C=CO[C@]1(O)C(=C)[C@H]1C → CC1C(O)=C1CCC=O: -3.5 ± 0.4
- C=C(O)N(N)C1C(C)=C1F → CC1=CC1(F)C/C(O)=N/N: -29.7 ± 0.7
- N#CC(=C=C1CC1)SC(=O)F → N#CC#CC1(OC(F)=S)CC1: 9.1 ± 0.8